Calculated start, saddle point and product (gas phase, electronic energies; from a machine-learned potential, ±0.7 kcal/mol)

C[Si](C)(C)O/C=C/C1CC1 → C[Si](C)(C)C(C=O)C1CC1 ([1,3] shift of a group)

Start (Å)
C 1.086 1.279 0.813
C 0.062 0.628 0.266
O 0.059 0.239 -1.041
Si -0.375 -1.278 -1.555
C -0.300 -1.187 -3.403
C -2.093 -1.680 -0.960
C 0.835 -2.518 -0.878
C 1.097 1.767 2.210
C -0.164 2.214 2.894
C 0.872 3.228 2.495
H 1.960 1.464 0.200
H -0.841 0.407 0.828
H -0.998 -0.443 -3.786
H -0.553 -2.150 -3.851
H 0.701 -0.913 -3.736
H -2.146 -1.712 0.129
H -2.817 -0.945 -1.314
H -2.403 -2.659 -1.329
H 1.854 -2.268 -1.174
H 0.614 -3.522 -1.243
H 0.801 -2.544 0.212
H 1.828 1.293 2.854
H -0.278 1.989 3.942
H -1.079 2.197 2.321
H 0.641 3.861 1.650
H 1.460 3.690 3.273

Saddle point (Å), 47.5 kcal/mol above the start
C 0.554 0.955 0.123
C -0.540 1.576 -0.463
O -0.872 1.142 -1.624
Si -0.212 -0.670 -1.157
C 0.238 -0.967 -2.946
C -1.920 -1.210 -0.644
C 0.940 -1.892 -0.273
C 0.890 0.977 1.571
C -0.203 1.083 2.597
C 0.738 2.236 2.387
H 1.398 0.882 -0.564
H -1.188 2.308 0.026
H -0.483 -0.509 -3.621
H 0.295 -2.037 -3.148
H 1.219 -0.544 -3.172
H -2.083 -1.010 0.418
H -2.706 -0.718 -1.213
H -2.007 -2.290 -0.785
H 1.993 -1.666 -0.460
H 0.754 -2.904 -0.642
H 0.786 -1.894 0.808
H 1.725 0.344 1.838
H -0.111 0.509 3.506
H -1.214 1.186 2.227
H 0.359 3.110 1.877
H 1.469 2.440 3.155

Product (Å), 16.4 kcal/mol from the start
C 0.441 0.891 -0.287
C -0.673 1.746 -0.784
O -0.749 2.182 -1.913
Si 0.038 -0.910 -0.786
C 0.222 -1.044 -2.634
C -1.710 -1.324 -0.273
C 1.242 -2.036 0.089
C 0.730 1.009 1.199
C -0.357 1.070 2.238
C 0.494 2.283 1.961
H 1.331 1.158 -0.864
H -1.498 1.937 -0.074
H -0.408 -0.309 -3.136
H -0.062 -2.037 -2.985
H 1.253 -0.861 -2.939
H -1.848 -1.205 0.801
H -2.435 -0.689 -0.784
H -1.943 -2.360 -0.527
H 2.275 -1.746 -0.107
H 1.116 -3.063 -0.256
H 1.086 -2.025 1.168
H 1.606 0.454 1.504
H -0.194 0.542 3.165
H -1.386 1.093 1.911
H 0.032 3.103 1.430
H 1.217 2.577 2.705

Changing bonds at start, saddle and product (Å; atoms numbered as listed): O3-Si4 1.66, 1.98, 3.38; C1-Si4 3.78, 2.21, 1.91


C=C/C=C(O)\C(=C\C)N=C → C=NC1=C(O)C=CCC1C (ring closure (ring of 6))

Start (Å)
C 0.259 2.415 -0.126
C -0.623 2.235 0.868
C -1.100 0.991 1.461
C -0.837 -0.268 1.076
O -1.389 -1.288 1.809
C -0.007 -0.708 -0.077
C 1.202 -1.250 0.153
C 2.136 -1.766 -0.888
N -0.479 -0.623 -1.406
C -1.585 -0.031 -1.637
H 0.752 1.597 -0.629
H 0.509 3.416 -0.446
H -1.051 3.125 1.313
H -1.747 1.087 2.324
H -1.107 -2.118 1.418
H 1.531 -1.293 1.186
H 2.413 -2.799 -0.675
H 3.058 -1.183 -0.883
H 1.688 -1.712 -1.875
H -2.195 0.431 -0.861
H -1.926 0.017 -2.664

Saddle point (Å), 28.9 kcal/mol above the start
C 1.167 1.700 0.623
C -0.070 1.834 1.266
C -0.864 0.785 1.724
C -0.963 -0.458 1.089
O -2.081 -1.183 1.433
C -0.199 -0.802 -0.036
C 1.129 -0.373 -0.146
C 1.858 -0.487 -1.451
N -0.802 -1.480 -1.144
C -1.917 -1.023 -1.557
H 1.982 1.244 1.149
H 1.479 2.514 -0.024
H -0.540 2.813 1.278
H -1.698 1.010 2.379
H -2.037 -2.033 0.988
H 1.723 -0.545 0.733
H 2.043 -1.535 -1.693
H 2.818 0.026 -1.403
H 1.280 -0.061 -2.268
H -2.402 -0.150 -1.116
H -2.409 -1.524 -2.383

Product (Å), -21.8 kcal/mol from the start
C 1.038 1.434 0.496
C 0.188 1.593 1.722
C -0.906 0.837 1.872
C -1.241 -0.176 0.883
O -2.466 -0.751 1.079
C -0.344 -0.568 -0.048
C 1.058 -0.003 -0.024
C 1.726 -0.059 -1.392
N -0.549 -1.710 -0.848
C -1.509 -1.705 -1.686
H 2.059 1.765 0.682
H 0.634 2.081 -0.294
H 0.433 2.356 2.447
H -1.576 0.947 2.712
H -2.541 -1.520 0.504
H 1.645 -0.619 0.671
H 1.805 -1.081 -1.755
H 2.728 0.367 -1.337
H 1.152 0.518 -2.120
H -2.148 -0.835 -1.846
H -1.691 -2.597 -2.276

Bond lengths, start to saddle to product (Å; atoms in order): C1-C7 3.80, 2.21, 1.53